Calculated reactions, lowest barriers found (gas phase, electronic energies; relative to separate molecules; products apart, ions in contact; closed-shell steps only)

From CC(N)(Br)C(=O)CN

| product | reaction energy (kJ/mol) | barrier (kJ/mol) | kind |
|---|---|---|---|
| CC(=[NH2+])C(=O)CN.[Br-] | +44 ± 2 | 79 ± 2 | dissociation |
| Br.CC(=N)C(=O)CN | +79 ± 2 | 102 ± 2 | loss of hydrogen bromide |
| Br.C=C(N)C(=O)CN | +95 ± 2 | 106 ± 3 | loss of hydrogen bromide |

From CCOC[N+]1([BH2-]C(=O)OCC)N=CN1

| product | reaction energy (kJ/mol) | barrier (kJ/mol) | kind |
|---|---|---|---|
| CCOC/[N+]([BH2-]C(=O)OCC)=N/C=N | -59 ± 4 | 124 ± 4 | ring opening |

From C[C@H](F)O[C@@H](CF)[C@H](F)S

| product | reaction energy (kJ/mol) | barrier (kJ/mol) | kind |
|---|---|---|---|
| C[C@H](F)O[C@H](C=S)CF.F | +48 ± 3 | 219 ± 3 | loss of hydrogen fluoride |

From C#CC(=C)OC

| product | reaction energy (kJ/mol) | barrier (kJ/mol) | kind |
|---|---|---|---|
| C=C=C=C.C=O | +89 ± 1 | 238 ± 1 | loss of formaldehyde |
| C=C=C=COC | +29 ± 1 | 310 ± 1 | [1,3] shift of a group |
| C#C[C-](C)[O+]=C | +171 ± 1 | 338 ± 8 | [1,4] hydrogen shift |

From CC1(C)NCC(Br)OS1

| product | reaction energy (kJ/mol) | barrier (kJ/mol) | kind |
|---|---|---|---|
| Br.CC1(C)NC=COS1 | +84 ± 3 | 181 ± 3 | loss of hydrogen bromide |
| Br.C[C@]12C[C@H](CN1)OS2 | +52 ± 3 | 271 ± 3 | loss of hydrogen bromide |
| C=C(C)SOC(Br)CN | +63 ± 3 | 328 ± 3 |  |
| C.CC1=NCC(Br)OS1 | +55 ± 3 | 451 ± 3 | loss of methane |
| C=NC(C)(C)SOCBr | +85 ± 3 | 470 ± 3 |  |

From CC(O)([SiH3])OC#CF

| product | reaction energy (kJ/mol) | barrier (kJ/mol) | kind |
|---|---|---|---|
| CC(=O)[SiH3].O=C=CF | -101 ± 2 | 66 ± 2 |  |
| C=C(O)[SiH3].O=C=CF | -78 ± 3 | 101 ± 2 |  |
| CC(O)=[SiH2].O=C=CF | +8 ± 2 | 150 ± 3 |  |

From N/N=C\Br.O[C@]12C=COO[C@H]1O2

| product | reaction energy (kJ/mol) | barrier (kJ/mol) | kind |
|---|---|---|---|
| N=N[C@H](Br)[C@H]1C[C@]2(O)O[C@@H]2OO1 | -68 ± 4 | 182 ± 4 | addition |
| O[C@]12C[C@H](N/N=C\Br)OO[C@H]1O2 | -113 ± 4 | 205 ± 4 | addition |

From Nc1ccc(C[S-])cc1

| product | reaction energy (kJ/mol) | barrier (kJ/mol) | kind |
|---|---|---|---|
| Nc1ccc([CH-]S)cc1 | +106 ± 3 | 220 ± 3 | [1,2] hydrogen shift |
| [CH2-]Sc1ccc(N)cc1 | +159 ± 3 | 279 ± 3 | [1,2] shift of a group |
| C=C1C=CC(N)([S-])C=C1 | +82 ± 3 | 292 ± 3 | [1,5] shift of a group |
| N[C@H]1[C-]=C[C@]2(C=C1)CS2 | +307 ± 3 | 348 ± 3 |  |
| Nc1[c-]cc(CS)cc1 | +172 ± 3 | 373 ± 3 | [1,5] hydrogen shift |

From OC1=C[C@H](S)[C@@H](Br)N1

| product | reaction energy (kJ/mol) | barrier (kJ/mol) | kind |
|---|---|---|---|
| Br.OC1=CC(S)C=N1 | +67 ± 2 | 106 ± 2 | loss of hydrogen bromide |
| Br.Oc1cc(S)c[nH]1 | +28 ± 2 | 112 ± 2 | loss of hydrogen bromide |
| OC1=[NH+][C@H](Br)[C@@H]([S-])C1 | +86 ± 2 | 151 ± 2 | [1,3] hydrogen shift |
| OC1=NC(Br)C=C1.S | +38 ± 2 | 180 ± 3 | loss of hydrogen sulfide |
| O=C1C[C@H](S)[C@@H](Br)N1 | -96 ± 2 | 236 ± 2 | [1,3] hydrogen shift |
| OC1=N[C@H](Br)[C@@H](S)C1 | -47 ± 2 | 340 ± 3 |  |

From [S-]CC1CCC1

| product | reaction energy (kJ/mol) | barrier (kJ/mol) | kind |
|---|---|---|---|
| [CH2-]CC1CSC1 | +210 ± 2 | 231 ± 2 | [1,5] shift of a group |
| S[CH-]C1CCC1 | +166 ± 2 | 272 ± 2 | [1,2] hydrogen shift |
| [CH2-]C1CCSC1 | +128 ± 2 | 287 ± 9 | [1,4] shift of a group |
| C=CCCC[S-] | -15 ± 2 | 293 ± 9 |  |

From CN1COCCC1(N)N

| product | reaction energy (kJ/mol) | barrier (kJ/mol) | kind |
|---|---|---|---|
| CNCOCCC(=N)N | +10 ± 3 | 226 ± 3 |  |
| CN1COCCC1=N.N | +23 ± 3 | 254 ± 3 | loss of ammonia |

From N#CC1(CN)CCO1

| product | reaction energy (kJ/mol) | barrier (kJ/mol) | kind |
|---|---|---|---|
| C=C(C#N)CN.C=O | +45 ± 2 | 243 ± 9 | retro-[2+2] cycloaddition |
| C=N.N=C=C1CCO1 | +246 ± 2 | 267 ± 2 |  |
| C=C.N#CC(=O)CN | +44 ± 2 | 273 ± 2 | retro-[2+2] cycloaddition |
| N=C=C(CN)CC=O | +28 ± 2 | 359 ± 2 |  |
| N=C1NCC12CCO2 | +60 ± 2 | 374 ± 2 |  |